Calculated reaction path (gas phase, electronic energies; ±0.6 kcal/mol)

NC1(N)CCC1(F)N=O → N=C(N)CC/C(F)=N\O

Start (Å)
N -1.80 -0.57 0.68
C -0.65 0.09 0.17
N -0.55 1.41 0.73
C -0.49 0.11 -1.36
C 0.99 -0.29 -1.24
C 0.74 -0.77 0.18
F 0.46 -2.11 0.23
N 1.65 -0.50 1.27
O 2.19 0.59 1.18
H -1.73 -1.57 0.55
H -1.92 -0.39 1.67
H 0.19 1.94 0.29
H -0.35 1.39 1.72
H -1.10 -0.67 -1.81
H -0.73 1.07 -1.83
H 1.37 -1.05 -1.91
H 1.67 0.57 -1.23

Saddle point (Å), 3.8 kcal/mol above the start
N -1.78 -0.53 0.71
C -0.73 0.20 0.18
N -0.50 1.43 0.74
C -0.50 0.10 -1.33
C 0.97 -0.33 -1.25
C 0.93 -0.85 0.16
F 0.57 -2.16 0.26
N 1.62 -0.41 1.22
O 2.06 0.77 1.10
H -1.82 -1.47 0.37
H -1.81 -0.52 1.72
H 0.43 1.78 0.52
H -0.61 1.44 1.74
H -1.13 -0.69 -1.74
H -0.72 1.03 -1.84
H 1.28 -1.07 -1.98
H 1.65 0.52 -1.28

Product (Å), -34.1 kcal/mol from the start
N -2.47 0.27 0.40
C -1.11 0.40 0.23
N -0.34 1.12 0.95
C -0.57 -0.33 -0.97
C 0.95 -0.25 -1.11
C 1.67 -1.04 -0.07
F 1.59 -2.36 -0.29
N 2.36 -0.69 0.93
O 2.39 0.69 1.15
H -2.92 -0.52 -0.03
H -2.86 0.56 1.28
H 1.46 0.99 1.05
H -0.83 1.57 1.71
H -0.88 -1.38 -0.92
H -1.04 0.09 -1.86
H 1.23 -0.66 -2.08
H 1.28 0.79 -1.06

Bond lengths, start to saddle to product (Å; atoms in order): C2-C6 1.63, 1.96, 3.15; N3-H12 1.01, 1.02, 1.81; O9-H12 2.57, 2.00, 0.98